Isomers by computed energy, kcal/mol (electronic energies, gas phase; best shapes found; from a machine-learned potential)

| isomer | energy |
|---|---|
| C/C=C(C=O)\C=N\C | 0.0 |
| C/N=C/C1=COC1C | 19.8 ± 0.6 |
| C[C@H]1O[C@H]2C1=CN2C | 62.0 ± 0.6 |

| isomer | energy |
|---|---|
| C=N/C(F)=C(/C)CC | 0.0 |
| C=NC(F)/C(C)=C\C | 3.6 ± 0.6 |
| C=NC(F)C(=C)CC | 4.6 ± 0.6 |
| C[C@]12CCN(C1)[C@H]2F | 6.4 ± 0.6 |
| C=NC(F)C1(C)CC1 | 8.5 ± 0.6 |

| isomer | energy |
|---|---|
| CC(O)C=O | 0.0 |
| C/C(O)=C/O | 5.4 ± 0.2 |
| C=C(O)CO | 8.7 ± 0.2 |
| O[C@H]1C[C@H]1O | 23.3 ± 0.2 |

| isomer | energy |
|---|---|
| C[C@]1(F)CCC[C@@H](S)C1=O | 0.0 |
| CC1(F)CCCO/C1=C\S | 16.5 ± 0.7 |
| C=CCC(C)(F)C(=O)CS | 18.8 ± 0.7 |
| C[C@]1(F)CCCO[C@H]1C=S | 19.8 ± 0.7 |